Calculated reactions and barriers (electronic energies, gas phase; products apart; closed-shell steps only; machine-learned potential, ±0.7 kcal/mol)

reactant: CCC(CC)(CO)[CH2:1][NH:2][NH2:3]
product: CCC(CC)(CO)[CH:1]=[NH:2].[NH3:3]
bonds: broken C1–H4, N2–N3; formed N3–H4
barrier: 79 kcal/mol
reaction energy: -10 kcal/mol

reactant: CC[C:1](CC)(CNN)[CH2:2][OH:3]
product: CC[CH:1](CC)CNN.[CH2:2]=[O:3]
bonds: broken C1–C2, O3–H4; formed C1–H4
barrier: 90 kcal/mol
reaction energy: 22 kcal/mol

* * *

reactant: C[C@H]([SiH3])C(=O)[Si@H:1](N)[CH:2]=[NH:3]
product: C[C@H]([SiH3])C(=O)[Si@H:1](N)[NH:3][CH:2]
bonds: broken Si1–C2; formed Si1–N3
barrier: 66 kcal/mol
reaction energy: 22 kcal/mol